Computed reactions, easiest found (electronic energies, gas phase; relative to separate molecules; products in contact; machine-learned potential, ±3 kJ/mol)

{"reactant": "C#CCCBr.[CH2-][S+](C)C", "reactions_kj_mol": [{"product": "C#CC=C.C[S+](C)C.[Br-]", "barrier": 94, "reaction_energy": -115, "type": "loss of bromide"}]}